Computed reactions, easiest found (gas phase, electronic energies; products apart; from a machine-learned potential, ±0.6 kcal/mol)

product, barrier, reaction energy (kcal/mol)

Reactions of Cc1ccc(CC(=O)C=[N+]=[N-])cc1
Cc1ccc(CC=C=O)cc1.N#N	33.9	-32.9  (loss of nitrogen)
Cc1ccc(C2NN=CC2=O)cc1	51.6	-6.7
CC1=C[C@@H]2N=[N+]=C=C([O-])C[C@H]2C=C1	86.2	+66.8

Reactions of [N-]=[N+]=CC(=O)CC=O
O=CCc1cnno1	11.8	+5.8  (ring closure (ring of 5))
N#N.O=C=CCC=O	34.6	-35.6  (loss of nitrogen)
O=C1C[C@@H]2N=N[C@H]1O2	48.0	+1.8
[N-]=[N+]=C/C(O)=C\C=O	53.0	+5.9  ([1,3] hydrogen shift)
O=CC1NN=CC1=O	57.7	-7.6
[N-]=[N+]=CC(=O)/C=C/O	62.8	+3.0  ([1,3] hydrogen shift)